Lowest calculated barriers found (gas phase, no zero-point energy; ±0.02 eV)

# CC1=C(F)C=CCO1

| product | reaction energy (eV) | barrier (eV) | kind |
|---|---|---|---|
| C=C/C=C(/F)C(C)=O | -0.14 | 1.01 | ring opening |
| CC1OC=CC=C1F | -0.09 | 2.02 | [1,5] hydrogen shift |
| C=C1OCCC=C1F | -0.06 | 3.00 | [1,5] hydrogen shift |
| C[C@@]12O[C@@H]1CC=C2F | +0.33 | 3.15 |  |